Computed reactant, transition state and product (gas phase, no zero-point energy; from a machine-learned potential, ±1.2 kcal/mol)

C=NCC1NO1 → C=NCC(N)=O

12
reactant, positions in Å
C -0.10 2.12 0.22
N 0.54 1.10 0.62
C -0.22 -0.13 0.76
C 0.39 -1.17 -0.12
N -0.14 -1.27 -1.45
O -0.38 -2.30 -0.38
H 0.43 3.05 0.09
H -1.17 2.10 -0.01
H -0.15 -0.46 1.80
H -1.27 -0.03 0.49
H 1.45 -1.35 0.02
H 0.57 -1.71 -2.03

12
transition state, 38.0 kcal/mol above the reactant
C -0.07 1.95 0.05
N 0.48 1.06 0.76
C -0.26 -0.18 0.89
C 0.34 -1.16 -0.16
N 0.03 -0.72 -1.48
O -0.26 -2.36 0.01
H 0.45 2.89 -0.10
H -1.04 1.82 -0.43
H -0.11 -0.60 1.88
H -1.32 -0.08 0.67
H 1.44 -1.15 -0.02
H 0.25 -1.52 -2.08

12
product, -71.7 kcal/mol relative to the reactant
C -0.36 2.08 0.04
N 0.32 1.02 0.18
C -0.39 -0.15 0.67
C -0.05 -1.41 -0.10
N 1.07 -1.34 -0.84
O -0.75 -2.40 -0.01
H 0.14 2.98 -0.32
H -1.42 2.15 0.28
H -0.07 -0.33 1.70
H -1.48 -0.04 0.67
H 1.57 -0.47 -0.91
H 1.35 -2.14 -1.38

Changing bonds at start, saddle and product (Å; atoms numbered as listed): C4–H11 1.09, 1.10, 2.04; N5–O6 1.50, 2.23, 2.27; N5–H11 2.17, 2.07, 1.00